Computed reactions, easiest found (gas phase, electronic energies; relative to separate molecules; products apart, ions in contact; closed-shell steps only; machine-learned potential)

product, barrier, reaction energy (kcal/mol)

Reactions of C=C(C)N=O.CC=C=NC
C[N+]#CC(C)C/C(C)=N/[O-]	14.0 ± 0.8	3.2 ± 0.7
C/N=C1\ON=C(C)CC1C	17.6 ± 0.7	-64.2 ± 0.7
CC#CN(C)CC(C)N=O	35.7 ± 0.7	-1.8 ± 0.7
CC=C=NCC/C(C)=N\O	41.3 ± 2.1	-39.3 ± 0.7
Reactions of NC[C@@H]1N=CO[C@H]1/N=N\Cl
Cl.N#N.NCc1cocn1	7.7 ± 0.7	-55.1 ± 0.7
N#N.NC[C@@H]1N=CO[C@@H]1Cl	9.2 ± 0.7	-59.1 ± 0.7
Reactions of CC(N)(Br)CCN
CC(=[NH2+])CCN.[Br-]	17.3 ± 0.5	6.8 ± 0.5
C/C([NH3+])=C/CN.[Br-]	68.9 ± 0.5	8.7 ± 0.6
C=C([NH3+])CCN.[Br-]	70.4 ± 0.5	10.0 ± 0.6
Reactions of CO[C@@H](C)C(=O)C[C@H](C)CF
C=CC(=O)CC(C)CF.CO	71.7 ± 0.8	16.2 ± 0.8
CO[C@@H](C)/C(O)=C/[C@H](C)CF	72.5 ± 0.8	7.5 ± 0.8
C[C@H](CF)C[C@]1(O)CO[C@H]1C	73.8 ± 2.1	10.0 ± 0.8
C=CCC(=O)C(C)OC.CF	93.0 ± 0.8	28.0 ± 0.8
Reactions of C=C(Cl)OC
C#COC.Cl	61.2 ± 0.4	41.0 ± 0.3
[CH2-]/[O+]=C(\C)Cl	61.2 ± 0.4	47.2 ± 0.3
CO[C]CCl	68.8 ± 0.4	51.7 ± 0.3
C=C=O.CCl	79.5 ± 0.4	3.8 ± 0.4
C#CCl.CO	82.5 ± 0.3	41.5 ± 0.4
Reactions of CN(O)C(O)Cl
C/[N+]([O-])=C/O.Cl	7.7 ± 0.4	10.3 ± 0.4
CN(O)C=O.Cl	46.2 ± 0.4	0.3 ± 0.4
CN(Cl)C(O)O	50.6 ± 0.4	-9.5 ± 0.4
C=NC(O)Cl.O	63.7 ± 0.4	-17.5 ± 0.4
CNO.O=CCl	75.7 ± 0.5	15.2 ± 0.4
Reactions of FC1(F)CNC1.FC1=NCC=C1
FC1=NCCC1N1CC(F)(F)C1	54.0 ± 0.8	-16.8 ± 0.8
FC1=C[C@@H]([C@H]2NCC2(F)F)CN1	64.6 ± 0.8	-11.9 ± 0.8
Reactions of CC(C)C(S)(CCl)N=O
CC(C)C([S-])(CCl)[NH+]=O	22.7 ± 0.6	11.6 ± 0.6
CC(C)C(CCl)SN=O	58.2 ± 0.6	-3.9 ± 0.6